Calculated reactions, lowest barriers found (electronic energies, gas phase; reactants and products apart; closed-shell steps only)

reaction, barrier, reaction energy (eV)
CCC(=S)C1=C(C)C=NOC1 -> C=C1C=NOC/C1=C(/S)CC | 1.11 ± 0.03 | +0.18 ± 0.03
CCC(=S)C1=C(C)C=NOC1 -> C=C(C(=S)CC)/C(C)=C\N=O | 1.47 ± 0.03 | +0.96 ± 0.03
CCC(=S)C1=C(C)C=NOC1 -> CCC(=S)C1=CONC=C1C | 2.14 ± 0.03 | +0.39 ± 0.03
CCC(=S)C1=C(C)C=NOC1 -> CC/C([S-])=C1\CO[NH+]=C=C1C | 3.36 ± 0.03 | +1.56 ± 0.03
C=C(C)C1(S)CN(C)CO1 -> C=C(C)C(=S)CN(C)CO | 1.53 ± 0.03 | +0.20 ± 0.03
C=C(C)C1(S)CN(C)CO1 -> C=C(C)C1=CN(C)CO1.S | 2.03 ± 0.03 | +0.59 ± 0.03
C=C(C)C1(S)CN(C)CO1 -> CC(C)=C(S)CN(C)C=O | 2.07 ± 0.03 | -0.89 ± 0.03
C=C(C)C1(S)CN(C)CO1 -> CN1COC2(C1)SC2(C)C | 2.13 ± 0.03 | -0.33 ± 0.03
C=C(C)C1(S)CN(C)CO1 -> C=C(C)[C@]12OCN(C)[C@H]1S2.[H][H] | 2.80 ± 0.03 | +1.13 ± 0.03
C=C(C)C1(S)CN(C)CO1 -> C=NCC(S)(OC)C(=C)C | 4.21 ± 0.03 | +0.61 ± 0.03
C=C[C@H](C(=N)[C@@H](C)F)[C@H](C)O -> C/C=C/C(=N)C(C)F.CC=O | 1.97 ± 0.03 | +0.56 ± 0.03
C=C[C@H](C(=N)[C@@H](C)F)[C@H](C)O -> C=C/C=C(\N)C(C)F.C=CO | 2.48 ± 0.03 | +1.01 ± 0.03
C=C[C@H](C(=N)[C@@H](C)F)[C@H](C)O -> C=CC(=N)[C@@H](C=C)[C@H](C)O.F | 2.85 ± 0.03 | +0.73 ± 0.03
C=C[C@H](C(=N)[C@@H](C)F)[C@H](C)O -> C.C=C[C@@H](C=O)C(=N)[C@@H](C)F | 4.11 ± 0.03 | +0.67 ± 0.03
C/C=C/CC(CCl)OCC -> C=CCC.CCO/C=C/Cl | 2.72 ± 0.03 | +1.16 ± 0.03
C/C=C/CC(CCl)OCC -> C/C=C/C/C=C\Cl.CCO | 3.05 ± 0.03 | +0.79 ± 0.03
C/C=C/CC(CCl)OCC -> C/C=C/C/C=C/Cl.CCO | 3.08 ± 0.03 | +0.81 ± 0.03
C/C=C/CC(CCl)OCC -> CCO[C@H]1C[C@@H](CC)[C@@H]1Cl | 4.24 ± 0.03 | -0.02 ± 0.03
C/C=C/CC(CCl)OCC -> CCO[C@H]1CC[C@H](C)[C@@H]1Cl | 4.48 ± 0.03 | -0.75 ± 0.03
C/C=C/CC(CCl)OCC -> C/C=C/C=C/OCC.CCl | 4.67 ± 0.03 | +0.79 ± 0.03
COC1=CN1N.NC(O)SSS -> COC1=NC1SSS.N.NC=O | 0.56 ± 0.04 | -2.77 ± 0.04
COC1=CN1N.NC(O)SSS -> CO[C@]1([NH2+][C@H](O)SSS)[CH-]N1N | 0.76 ± 0.04 | +0.15 ± 0.04
C=C(S)C1=NC1=O.N#CCOC=O -> N=C(COC=O)CC(=S)C1=NC1=O | 1.03 ± 0.04 | -0.39 ± 0.04
C=C(S)C1=NC1=O.N#CCOC=O -> O=COCC1=NCC(S)=C2C(=O)N12 | 1.04 ± 0.04 | -0.55 ± 0.04
C=C(S)C1=NC1=O.N#CCOC=O -> N#CCOC(O)CC(=S)C1=NC1=O | 1.44 ± 0.04 | -0.02 ± 0.04
C=C(S)C1=NC1=O.N#CCOC=O -> O=COC/C=N/CC(=S)C1=NC1=O | 1.51 ± 0.04 | +0.06 ± 0.04
C=C(S)C1=NC1=O.N#CCOC=O -> C=C(S)/C(C#N)=N/C(=O)COC=O | 1.61 ± 0.04 | -1.95 ± 0.04
O=C=C(O)S.OC12CCN1C2 -> O/C(S)=C(/O)OC12CCN1C2 | 1.26 ± 0.03 | -0.88 ± 0.03
C[C@H]1CC[C@]1(C)C(O)O -> C[C@H]1CC[C@]1(C)C=O.O | 1.98 ± 0.02 | +0.46 ± 0.02
C[C@H]1CC[C@]1(C)C(O)O -> C=C(C)C(O)O.C=CC | 2.92 ± 0.09 | +1.01 ± 0.02